Calculated reaction energies (gas phase, no zero-point energy; reactants and products apart; closed-shell steps only)

{
 "reactant": "COC[C@]12C=NO[C@H]1C2",
 "reactions_kj_mol": [
  {
   "product": "COCC1(CC=O)C=N1",
   "reaction_energy": -31,
   "error": 3
  },
  {
   "product": "COCC1=CNOC=C1",
   "reaction_energy": 18,
   "error": 3
  },
  {
   "product": "C=C/C(=C\\N=O)COC",
   "reaction_energy": 57,
   "error": 3
  },
  {
   "product": "COCC1=CCON=C1",
   "reaction_energy": -24,
   "error": 3
  },
  {
   "product": "COC[C@]12[C]NO[C@H]1C2",
   "reaction_energy": 136,
   "error": 3,
   "type": "[1,2] hydrogen shift"
  }
 ]
}

---

{
 "reactant": "N[Si](O)(Cl)/C(P)=C\\O",
 "reactions_kj_mol": [
  {
   "product": "N[Si@](O)(Cl)[C@H](P)C=O",
   "reaction_energy": -9,
   "error": 2,
   "type": "[1,3] hydrogen shift"
  }
 ]
}

---

{
 "reactant": "CCC(Cl)(C#CO)C=O",
 "reactions_kj_mol": [
  {
   "product": "CCC(=C=C=O)C(O)Cl",
   "reaction_energy": -68,
   "error": 3
  },
  {
   "product": "CCC(=C=C=O)C=O.Cl",
   "reaction_energy": -20,
   "error": 3,
   "type": "loss of hydrogen chloride"
  },
  {
   "product": "CCC(Cl)=C=CO.[C-]#[O+]",
   "reaction_energy": -42,
   "error": 3,
   "type": "loss of carbon monoxide"
  },
  {
   "product": "C/C=C(\\C#CO)C=O.Cl",
   "reaction_energy": 34,
   "error": 3,
   "type": "loss of hydrogen chloride"
  },
  {
   "product": "CCC1OC(O)=C=C1Cl",
   "reaction_energy": -10,
   "error": 3
  },
  {
   "product": "CCC(Cl)(C=O)C=C=O",
   "reaction_energy": -134,
   "error": 3
  },
  {
   "product": "C[C@H](Cl)[C@@H](C#CO)C=O",
   "reaction_energy": -8,
   "error": 3
  }
 ]
}

---

{
 "reactant": "CC[C@H](O)[C@@H](C)C=O",
 "reactions_kj_mol": [
  {
   "product": "C/C=C\\O.CCC=O",
   "reaction_energy": 93,
   "error": 1
  },
  {
   "product": "CCC(O)/C(C)=C\\O",
   "reaction_energy": 19,
   "error": 1,
   "type": "[1,3] hydrogen shift"
  },
  {
   "product": "C/C=C\\O.C/C=C\\O",
   "reaction_energy": 129,
   "error": 1
  },
  {
   "product": "CC/C=C(/C)C=O.O",
   "reaction_energy": 43,
   "error": 1,
   "type": "loss of water"
  },
  {
   "product": "C=CC(O)CC.C=O",
   "reaction_energy": 137,
   "error": 1,
   "type": "loss of formaldehyde"
  },
  {
   "product": "CCC=O.CCC=O",
   "reaction_energy": 57,
   "error": 1
  },
  {
   "product": "CC.CC(C=O)C=O",
   "reaction_energy": 67,
   "error": 1,
   "type": "loss of ethane"
  },
  {
   "product": "CCC(CC)OC=O",
   "reaction_energy": -51,
   "error": 1
  }
 ]
}

---

{
 "reactant": "C/N=C1/CS1.CO[C@H]1N[C@@H]1C",
 "reactions_kj_mol": [
  {
   "product": "CNC(=S)CN1[C@H](C)[C@H]1OC",
   "reaction_energy": -169,
   "error": 3
  },
  {
   "product": "C/N=C(/CS)N1[C@H](C)[C@H]1OC",
   "reaction_energy": -105,
   "error": 3
  }
 ]
}

---

{
 "reactant": "N/C(=C\\OCO[SiH3])C(N)[SiH3]",
 "reactions_kj_mol": [
  {
   "product": "C=O.N/C(=C\\O[SiH3])C(N)[SiH3]",
   "reaction_energy": 58,
   "error": 3,
   "type": "loss of formaldehyde"
  },
  {
   "product": "N[C@H]([SiH3])[C@]1(N)COCO[SiH2]1",
   "reaction_energy": -69,
   "error": 3
  },
  {
   "product": "N[C@H]([SiH3])[C@@H]1[CH-]OCO[SiH2][NH2+]1",
   "reaction_energy": 114,
   "error": 3
  },
  {
   "product": "N=C=COCO[SiH3].NC[SiH3]",
   "reaction_energy": 174,
   "error": 3
  }
 ]
}

---

{
 "reactant": "C=C=C1C=[BH-]C=[O+]1",
 "reactions_kj_mol": [
  {
   "product": "C=C=C=CBC=O",
   "reaction_energy": 31,
   "error": 2,
   "type": "ring opening"
  }
 ]
}

---

{
 "reactant": "C=CC(S)(CC)N=C",
 "reactions_kj_mol": [
  {
   "product": "C#N.C/C=C(/S)CC",
   "reaction_energy": -6,
   "error": 2,
   "type": "loss of hydrogen cyanide"
  },
  {
   "product": "C=C.C=N/C(S)=C\\C",
   "reaction_energy": 85,
   "error": 2,
   "type": "loss of ethylene"
  },
  {
   "product": "C#C.CC/C(S)=N/C",
   "reaction_energy": 122,
   "error": 2,
   "type": "loss of acetylene"
  },
  {
   "product": "C=CC(=S)N=C.CC",
   "reaction_energy": 44,
   "error": 2,
   "type": "loss of ethane"
  }
 ]
}